[1,4] hydrogen shift: 12 computed examples (gas phase, electronic energies; closed-shell steps only; from a machine-learned potential)

barrier, reaction energy in kcal/mol
CS/C(=C\F)NO → CS/C(CF)=[NH+]/[O-]: 33 ± 1, -5 ± 1
CNC1=C(O)[C@H](C)[C@@H](C)C1 → C[NH2+]C1=C([O-])[C@H](C)[C@@H](C)C1: 22 ± 1, +20 ± 1
CS/C(=C\F)NO → CS/C(CF)=[NH+]\[O-]: 59 ± 1, -5 ± 1
NC1=[S+]CCNS[BH-]1CF → N=C1SCCN[SH+][BH-]1CF: 58 ± 1, +23 ± 1
C/C(=C/O)OC(=S)Br → C=C(C=[OH+])OC([S-])Br: 61 ± 1, +52 ± 2
C=C(O)C1=C(C)N(C)N1C → C=C([O-])C1=[N+](C)N(C)C1C: 54 ± 1, +17 ± 1
C=COPC(C)C(=N)CC → C/C=[O+]/[P-]C(C)C(=N)CC: 60 ± 1, +32 ± 2
O=N/C(CO)=N\CC(O)S → O=N/C(CO)=[NH+]\CC([O-])S: 48 ± 2, +42 ± 2
CC(=O)C1=CCN1O → CC(=O)C1=[N+]([O-])CC1: 68 ± 1, -15 ± 1
CC(=N)BO → CC(=[NH2+])B[O-]: 18 ± 1, +17 ± 1
CCOC1=CN(S)C(C)O1 → CCO[C@H]1C=[N+]([S-])[C@@H](C)O1: 52 ± 1, -7 ± 1
C=C1OCCC1CC → CCC1C[CH-][O+]=C1C: 84 ± 1, +48 ± 1